[R]C=C=O with hydroxyborane (addition): computed barriers against R (electronic energies, gas phase; relative to separate molecules; lowest routes found; ±3 kJ/mol)

R = 4-cyanophenyl: BO.N#Cc1ccc(C=C=O)cc1 → N#Cc1ccc(/C=C\OBO)cc1

R,barrier / kJ/mol,reaction energy / kJ/mol
dimethylamino,57,-256
2-thienyl,65,-244
propargyl,69,-236
cyanomethyl,70,-242
4-cyanophenyl,71,-231
cyclobutyl,74,-231
trifluoromethyl,78,-227